Isomers, calculated energies in kJ/mol (gas phase, no zero-point energy; best shapes found; from a machine-learned potential, ±2 kJ/mol)

CN(C)NC(N)=O < CN(C)/N=C(\N)O < CN(C)NC(=N)O < CN(C)[NH2+]C(=N)[O-]
0, 52, 66, 143